Calculated barriers (gas phase, no zero-point energy; relative to separate molecules; closed-shell steps only; machine-learned potential, ±0.3 kcal/mol)

Start: CF.O

| product | barrier (kcal/mol) |
|---|---|
| CO.F | 67.3 |
| OCF.[H][H] | 118.4 |

* * *

Start: FCCl.O

| product | barrier (kcal/mol) |
|---|---|
| Cl.OCF | 58.0 |
| F.OCCl | 68.2 |
| OC(F)Cl.[H][H] | 121.3 |